Easiest reactions found, calculated (gas phase, no zero-point energy; relative to separate molecules)

**C=C/C=C/OC.CC(C)C#N**
  CO/C=C/C(C)N=C=C(C)C   ΔE = 41 ± 3 kJ/mol   activation energy 189 ± 3 kJ/mol
  COC=C=CC/N=C/C(C)C   ΔE = 79 ± 3 kJ/mol   activation energy 254 ± 3 kJ/mol
  CO/C=C/C(C)C(C)(C)C#N   ΔE = -79 ± 3 kJ/mol   activation energy 348 ± 3 kJ/mol
  CC[C@H](/C=C/OC)[C@H](C)C#N   ΔE = -88 ± 3 kJ/mol   activation energy 375 ± 9 kJ/mol
  C=CC1COCN=C1C(C)C   ΔE = -76 ± 3 kJ/mol   activation energy 404 ± 4 kJ/mol